Isomers, calculated energies in kcal/mol (electronic energies, gas phase; best shapes found; from a machine-learned potential)

| isomer | energy |
|---|---|
| C=NC(=O)SC(N)=O | 0.0 |
| Cn1[nH]c(=O)sc1=O | 1.1 ± 0.6 |
| Cn1nc(O)sc1=O | 1.9 ± 0.6 |
| COc1n[nH]c(=O)s1 | 9.8 ± 0.6 |
| C=NC(=O)SC(=N)O | 11.7 ± 0.6 |
| CN(N=C=O)C(=O)S | 19.4 ± 0.6 |
| CN(N=C=O)C(O)=S | 20.3 ± 0.6 |

| isomer | energy |
|---|---|
| Cc1ccc(CC=O)cc1 | 0.0 |
| Cc1ccc(/C=C\O)cc1 | 4.8 ± 0.4 |
| CC1=CC/C(=C\C=O)C=C1 | 24.6 ± 0.4 |

| isomer | energy |
|---|---|
| C=C(C)N1C[C@H](C=O)[C@@]1(C)F | 0.0 |
| C=C(F)C1(CN=C(C)C)CO1 | 19.6 ± 0.8 |
| C=C(C)N1C[C@@]2(CO2)[C@@]1(C)F | 21.9 ± 0.8 |

| isomer | energy |
|---|---|
| CNCC(Br)(OC)C(C)=O | 0.0 |
| CN/C=C(\Br)C(C)(O)OC | 1.8 ± 0.7 |
| CN/C=C(/Br)C(C)(O)OC | 3.3 ± 0.7 |
| CNC[C@@]1(Br)O[C@@]1(C)OC | 18.5 ± 0.7 |

| isomer | energy |
|---|---|
| N#CC1=CC(=O)C1=O | 0.0 |
| N#CC(=C=O)C=C=O | 2.1 ± 0.6 |
| N#CC1=C=C(O)C1=O | 59.0 ± 0.6 |

| isomer | energy |
|---|---|
| C[C@@H]1CC=C[Si@@H]1O | 0.0 |
| C[C@@H]1CC=C[Si@H]1O | 0.1 ± 0.5 |
| C#C[SiH](O)C(C)C | 22.2 ± 0.5 |
| C=C1O[SiH]1C(C)C | 49.1 ± 0.5 |

| isomer | energy |
|---|---|
| B/C(=C/O)CCC | 0.0 |
| B[C@@H]1CCC[C@@H]1O | 0.7 ± 0.5 |
| BC(C=O)CCC | 3.2 ± 0.5 |
| BCCC/C=C\O | 8.6 ± 0.5 |
| CCC[C@@H]1B[C@H]1O | 30.9 ± 0.5 |

| isomer | energy |
|---|---|
| C[C@@H]1C[C@@](C)(O)C=N1 | 0.0 |
| C[C@@H]1C[C@@]2(C)O[C@H]2N1 | 11.3 ± 0.6 |
| C=CCC(C)(O)C=N | 14.0 ± 0.6 |

| isomer | energy |
|---|---|
| CONC(=O)[C@@H]1SSC[C@@H]1C | 0.0 |
| CON/C(O)=C1\SSCC1C | 15.5 ± 0.8 |
| CONC(=O)C(=S)C(C)CS | 16.3 ± 0.8 |
| CO/N=C(/O)C(=S)C(C)CS | 24.3 ± 0.8 |
| CO/[NH+]=C(\O)[C@@]1([S-])SC[C@H]1C | 39.5 ± 0.8 |

| isomer | energy |
|---|---|
| C[C@@H]1NCC2=C[C@@H]2O1 | 0.0 |
| C/C=N/CC1=CC1O | 1.5 ± 0.6 |
| C[C@H]1O[C@H]2C[C@]23CN13 | 3.5 ± 0.6 |
| C=COC1C=C1CN | 8.7 ± 0.6 |